Isomers, calculated energies in kJ/mol (gas phase, electronic energies; best shapes found; machine-learned potential, ±2 kJ/mol)

| isomer | energy |
|---|---|
| O=C(F)C=C(F)F | 0 |
| O=C=CC(F)(F)F | 9 |
| OC#CC(F)(F)F | 156 |